Computed reactions, easiest found (gas phase, no zero-point energy; reactants and products apart; closed-shell steps only)

reaction, barrier, reaction energy (kcal/mol)
COC(C)(C)SCCN -> C=C(C)OC.NCCS | 56.4 ± 0.6 | 19.8 ± 0.6
COC(C)(C)SCCN -> C=C(C)SCCN.CO | 66.7 ± 0.6 | 18.7 ± 0.6
COC(C)(C)SCCN -> COC(C)C.NCC=S | 70.3 ± 2.1 | 24.6 ± 0.6
COC(C)(C)SCCN -> C=O.CC(C)SCCN | 87.2 ± 2.1 | 13.2 ± 0.6
COC(C)(C)SCCN -> C=N.COC(C)(C)SC | 109.1 ± 0.6 | 22.1 ± 0.6
N#CNNON=C=S -> N#CNN=O.N=C=S | 10.5 ± 2.1 | -41.7 ± 0.6
N#CNNON=C=S -> N#CN=N.O=NC=S | 47.3 ± 0.6 | 14.1 ± 2.1
C1NOP1.NC1=CCN[C]1 -> NC1=CCNC1P1CNO1 | 6.5 ± 0.7 | -47.9 ± 0.7
C1NOP1.NC1=CCN[C]1 -> C=N.NC1=C=[NH+]CC1P[O-] | 16.2 ± 0.8 | -36.2 ± 0.7
C=C1[C@H](C)C[Si@@H]1C -> C[Si@H]1C[C@H]2C[C@]21C | 81.1 ± 2.1 | 3.4 ± 0.5
C=C1[C@H](C)C[Si@@H]1C -> C=[SiH]C(=C)C(C)C | 82.3 ± 0.5 | 24.4 ± 0.5
C=C1[C@H](C)C[Si@@H]1C -> C=C[C@@H]1C[Si@@H](C)C1 | 94.7 ± 0.5 | 0.3 ± 0.5